[3,3] sigmatropic shift, calculated (gas phase, no zero-point energy; machine-learned potential, ±3 kJ/mol)

(barrier, reaction energy; kJ/mol)
C=N[C@@H]1[C@@H](Cl)[C@@H]1C(=O)F>>FC1=CC(Cl)C=NCO1  115  +20
C=C=NC1(F)C=C1>>N#CCC1C=C1F  139  -73
C=NC(=S)N=C=O>>N#COCN=C=S  172  +57
C=C=C(SC=O)/C(C)=N/O>>C/C(C#CCOC=S)=N\O  180  +56
N=C1C(O)=CC1(Cl)CN=C=O>>C=NC(=O)C1(O)C=C(Cl)C1=N  227  +92
C=C(N=C=O)/N=C/C>>C=C=NC(C)OC#N  228  +143